Calculated reaction energies (gas phase, no zero-point energy; relative to separate molecules; products apart, ions in contact; closed-shell steps only; machine-learned potential)

CN[CH:3](N=[NH:4])[O:2][NH:1]C → CN/[CH:3]=N/[NH2:4].C[N:1]=[O:2] (fragmentation): broken N1-H5, O2-C3; formed N4-H5; ΔE 12.6 ± 0.6 kcal/mol

CN[CH:3](N=[NH:4])[O:2][NH:1]C → CN/[CH:3]=N\[NH2:4].C[N:1]=[O:2] (fragmentation): broken N1-H5, O2-C3; formed N4-H5; ΔE 14.3 ± 0.6 kcal/mol

CNOC(N=[NH:1])N[CH3:2] → CNOC([N-][NH2:1])[NH+]=[CH2:2] ([1,5] hydrogen shift): broken C2-H3; formed N1-H3; ΔE 47.4 ± 2.1 kcal/mol

CNC(N=N)[O:3][NH:2][CH3:1] → CNC(N=N)[OH:3].[CH2:1]=[NH:2] (fragmentation): broken C1-H4, N2-O3; formed O3-H4; ΔE -16.3 ± 0.6 kcal/mol

---

C=C(C)C(=C=O)[CH:1]([CH3:2])[F:3] → C=C(C)C(=C=O)[CH:1]=[CH2:2].[FH:3] (loss of hydrogen fluoride): broken C1-F3, C2-H4; formed F3-H4; ΔE 16.4 ± 0.6 kcal/mol

C=C([CH3:1])[C:2](C(C)F)=[C:3]=O → C=C1[CH2:1][C@:2]1([C@@H](C)F)[CH:3]=O (rearrangement): broken C1-H4; formed C1-C2, C3-H4; ΔE 19.3 ± 0.6 kcal/mol

CC(F)[C:3]([C:2](C)=[CH2:1])=[C:4]=O → C[C@@H](F)[C@:3]12[CH2:1][C@@:2]1(C)[C:4]2=O (rearrangement): formed C1-C3, C2-C4; ΔE 20.9 ± 0.6 kcal/mol

C=C(C)[C:1](=C=[O:2])[CH:3](F)[CH3:4] → C=C(C)[C:1]#C[OH:2].F[CH:3]=[CH2:4] (fragmentation): broken C1-C3, C4-H5; formed O2-H5; ΔE 59.6 ± 0.6 kcal/mol

C=[C:1]([CH3:2])[C:3](=C=[O:4])C(C)F → C=[C:1]=[CH2:2].CC(F)[C:3]#C[OH:4] (fragmentation): broken C1-C3, C2-H5; formed O4-H5; ΔE 74.2 ± 0.6 kcal/mol

---

C/C([O:1][CH3:2])=[N:3]\CC#N → CC(=[O:1])[N:3](CC#N)[CH3:2] ([1,3] shift of a group): broken O1-C2; formed C2-N3; ΔE -16.1 ± 0.6 kcal/mol

CO/C(=N/[CH2:2][C:3]#N)[CH3:1] → COC(N=[CH2:2])=[CH2:1].N#[CH:3] (loss of hydrogen cyanide): broken C1-H4, C2-C3; formed C3-H4; ΔE 37.2 ± 0.6 kcal/mol

CO/[C:1](C)=N/[CH2:2][C:3]#[N:4] → CO[C:1]1(C)N=[CH:2][CH:3]=[N:4]1 (rearrangement): broken C2-H5; formed C1-N4, C3-H5; ΔE 6.3 ± 0.6 kcal/mol

CO/C([CH3:1])=[N:2]/C[C:3]#[N:4] → COC(=[CH2:1])[N:2]1C[C:3]1=[NH:4] (rearrangement): broken C1-H5; formed N2-C3, N4-H5; ΔE 46.9 ± 0.6 kcal/mol

C/[C:1]([O:2][CH3:3])=[N:4]\CC#N → C[C:1][NH:4]CC#N.[O:2]=[CH2:3] (loss of formaldehyde): broken C1-O2, C3-H5; formed N4-H5; ΔE 60.4 ± 0.6 kcal/mol

---

CNN1C[NH:1]C(=[S:2])C1C(=O)F → CNN1C[N:1]=C([SH:2])C1C(=O)F ([1,3] hydrogen shift): broken N1-H3; formed S2-H3; ΔE 8.2 ± 0.8 kcal/mol

C[NH:1][N:2]1CNC(=S)[CH:3]1C(=O)F → C[NH2:1].O=C(F)[C:3]1=[N:2]CNC1=S (loss of methylamine): broken N1-N2, C3-H4; formed N1-H4; ΔE -7.3 ± 0.8 kcal/mol

CNN1C[NH:1][C:2](=S)[CH:3]1C(F)=[O:4] → CNN(C[N:1]=[C:2]=S)/[CH:3]=C(/F)[OH:4] (rearrangement): broken N1-H5, C2-C3; formed O4-H5; ΔE 24.7 ± 0.8 kcal/mol

CNN1CNC(=S)[CH:1]1[C:2](=O)[F:3] → CNN1CNC(=S)[C:1]1=[C:2]=O.[FH:3] (loss of hydrogen fluoride): broken C1-H4, C2-F3; formed F3-H4; ΔE 31.4 ± 0.8 kcal/mol

O=C(F)C1C(=S)NC[N:3]1[NH:2][CH3:1] → O=C(F)C1C(=S)NC[NH:3]1.[CH2:1]=[NH:2] (fragmentation): broken C1-H4, N2-N3; formed N3-H4; ΔE -3.7 ± 0.8 kcal/mol

---

C[C@H](Br)[C@@:3](Cl)([S:2]C=[CH2:1])[CH3:4] → C([CH3:1])=[S:2].CC(Br)[C:3](Cl)=[CH2:4] (fragmentation): broken S2-C3, C4-H5; formed C1-H5; ΔE 20.7 ± 0.6 kcal/mol

C[C@:3](Cl)([S:2]C=[CH2:1])[C@H:4](C)Br → C([CH3:1])=[S:2].C/[C:3](Cl)=[C:4](\C)Br (fragmentation): broken S2-C3, C4-H5; formed C1-H5; ΔE 20.4 ± 0.6 kcal/mol

C=C[S:1][C@](C)(Cl)[C@H:2](C)[Br:3] → C=C[S+:1]1C(C)(Cl)[CH:2]1C.[Br-:3] (loss of bromide): broken C2-Br3; formed S1-C2; ΔE 38.8 ± 0.7 kcal/mol

C=CS[C@](C)(Cl)[C@H:1]([CH3:2])[Br:3] → C=CSC(C)(Cl)[CH:1]=[CH2:2].[BrH:3] (loss of hydrogen bromide): broken C1-Br3, C2-H4; formed Br3-H4; ΔE 22.1 ± 0.7 kcal/mol

---

CC([CH2:1][Cl:2])=[CH2:3].C[S+](C)[CH2-:4] → CC(=[CH2:1])[CH2:3][CH2:4][S+](C)C.[Cl-:2] (exchange): broken C1-Cl2; formed C3-C4; ΔE -39.8 ± 0.6 kcal/mol

---

C1O[C@H]2/C(=[N:3]/[CH2:2][CH3:1])C[C@@H]12 → C1O[C@H]2C(=[NH:3])C[C@@H]12.[CH2:1]=[CH2:2] (loss of ethylene): broken C1-H4, C2-N3; formed N3-H4; ΔE 22.8 ± 0.6 kcal/mol

C[CH2:1]/N=C1\C[C@H]2C[O:2][C@@H:3]12 → C/[CH:1]=N/C1=[CH:3]C(C[OH:2])C1 (rearrangement): broken C1-H4, O2-C3; formed O2-H4; ΔE -14.3 ± 0.6 kcal/mol

C[CH2:1]/N=C1\C[C@H]2C[O:2][C@@H:3]12 → C/[CH:1]=N\C1=[CH:3]C(C[OH:2])C1 (rearrangement): broken C1-H4, O2-C3; formed O2-H4; ΔE -10.1 ± 0.6 kcal/mol

C1O[C@H]2/C(=N/[CH2:2][CH3:1])[CH2:3][C@@H]12 → C1O[C@H]2C(N=[CH2:2])=[CH:3][C@@H]12.[CH4:1] (loss of methane): broken C1-C2, C3-H4; formed C1-H4; ΔE 24.0 ± 0.6 kcal/mol

---

C/C(F)=[C:1](/F)[C:2]#[N:3] → C/C(F)=[C:1](/F)[N+:3]#[C-:2] ([1,2] shift of a group): broken C1-C2; formed C1-N3; ΔE 22.1 ± 0.5 kcal/mol

F/C(C#[N:2])=C(\F)[CH3:1] → FC(=C=[NH:2])C(F)=[CH2:1] ([1,5] hydrogen shift): broken C1-H3; formed N2-H3; ΔE 29.1 ± 0.5 kcal/mol

N#C/C(F)=[C:2](\[CH3:1])[F:3] → N#CC(F)=[C:2]=[CH2:1].[FH:3] (loss of hydrogen fluoride): broken C1-H4, C2-F3; formed F3-H4; ΔE 29.9 ± 0.5 kcal/mol

C/C(F)=[C:1](/[F:2])[C:3]#[N:4] → C/C(F)=[C:1]1[C:3]([F:2])=[N:4]/1 (rearrangement): broken C1-F2; formed C1-N4, F2-C3; ΔE 49.6 ± 0.5 kcal/mol

F/C(=C(\F)[C:2]#[N:3])[CH3:1] → FC1=C(F)[C:2](=[NH:3])[CH2:1]1 (rearrangement): broken C1-H4; formed C1-C2, N3-H4; ΔE 21.8 ± 0.5 kcal/mol

N#C/[C:3](=[C:2](/F)[CH3:1])[F:4] → N#C[C:3]([CH3:1])=[C:2](F)[F:4] (rearrangement): broken C1-C2, C3-F4; formed C1-C3, C2-F4; ΔE -6.7 ± 0.5 kcal/mol

---

C[C:1]1=C=C(N)[S:2][CH2:3][CH:4]1S → C[C:1]#CC(N)=[S:2].S[CH:4]=[CH2:3] (retro-[4+2] cycloaddition): broken C1-C4, S2-C3; ΔE 11.2 ± 0.6 kcal/mol

C[C:1]1=[C:2]=C(N)SCC1[SH:3] → C[C@:1]12[C@H](CSC(N)=[CH:2]1)[S:3]2 (rearrangement): broken S3-H4; formed C1-S3, C2-H4; ΔE -35.4 ± 0.6 kcal/mol

CC1=C=[C:1]([NH2:2])[S:3]CC1S → CC(=C=[C:1]=[NH:2])C(S)C[SH:3] (rearrangement): broken C1-S3, N2-H4; formed S3-H4; ΔE 5.5 ± 0.6 kcal/mol

N[C:2]1=C=C([CH3:1])C(S)C[S:3]1 → N[C:2]#CC(C(S)C[SH:3])=[CH2:1] (rearrangement): broken C1-H4, C2-S3; formed S3-H4; ΔE 5.7 ± 0.6 kcal/mol

CC1=C=C(N)S[CH2:1][CH:2]1[SH:3] → CC(=C=C(N)S[CH3:1])[CH:2]=[S:3] (rearrangement): broken C1-C2, S3-H4; formed C1-H4; ΔE -1.6 ± 0.6 kcal/mol

---

CO/[C:1](CC[C:3](C)=[O:4])=N/[CH2:2]C(F)F → CO[C@:1]1(/N=[CH:2]\C(F)F)CC[C@H:3](C)[O:4]1 (rearrangement): broken C2-H5; formed C1-O4, C3-H5; ΔE 15.0 ± 0.9 kcal/mol

---

CC1(F)C[S:2][CH2:1]1.NC/C(=C\Cl)[OH:3] → CC(F)(C[SH:2])[CH2:1][O:3]/C(=C/Cl)CN (two become one): broken C1-S2, O3-H4; formed C1-O3, S2-H4; ΔE -7.9 ± 0.8 kcal/mol

---

C#C[CH2:3]/N=C(/C)[O:1][CH3:2] → C#C/[CH:3]=N/C(C)=[O:1].[CH4:2] (loss of methane): broken O1-C2, C3-H4; formed C2-H4; ΔE -2.3 ± 0.6 kcal/mol

C#[C:4][CH2:3]/N=C(/C)[O:1][CH3:2] → C#[C:4][CH3:2].CC(N=[CH2:3])=[O:1] (fragmentation): broken O1-C2, C3-C4; formed C2-C4; ΔE 0.7 ± 0.6 kcal/mol